Easiest reactions found, calculated (gas phase, no zero-point energy; products apart; closed-shell steps only)

C=CC(=O)OCc1ccc(Cl)cc1

| product | barrier (eV) | reaction energy (eV) |
|---|---|---|
| O=C1OCC2=C[C@H]3C(Cl)=C[C@@H]2C[C@@H]13 | 2.74 ± 0.04 | +1.83 ± 0.04 |

* * *

COC(=O)/C=C/O

| product | barrier (eV) | reaction energy (eV) |
|---|---|---|
| COC(O)C=C=O | 2.30 ± 0.01 | +0.98 ± 0.01 |
| COC(=O)CC=O | 2.58 ± 0.01 | -0.12 ± 0.01 |
| CO/C(O)=C\C=O | 3.34 ± 0.02 | +0.71 ± 0.01 |
| C#CC(=O)OC.O | 3.66 ± 0.01 | +1.62 ± 0.01 |
| COC(=O)C=C=O.[H][H] | 3.91 ± 0.01 | +1.14 ± 0.01 |

* * *

C[C@H](S)/C=C/[C@@H]1C=CC1

| product | barrier (eV) | reaction energy (eV) |
|---|---|---|
| C=C/C=C/C=C/C(C)S | 1.27 ± 0.03 | -0.72 ± 0.03 |
| C[C@@H]1S[C@@H]1C[C@@H]1C=CC1 | 2.46 ± 0.03 | -0.14 ± 0.03 |

* * *

C#CN[C@H](C)[C@H](C)C(C)=O

| product | barrier (eV) | reaction energy (eV) |
|---|---|---|
| C=C=N.C=CC(C)C(C)=O | 2.25 ± 0.03 | +0.31 ± 0.03 |
| C=C1CC(=O)[C@@H](C)[C@@H](C)N1 | 2.33 ± 0.03 | -1.66 ± 0.03 |
| C[C@H]1N[C]CCC(=O)[C@H]1C | 2.37 ± 0.03 | -0.02 ± 0.03 |
| CC(=O)[C@@H](C)[C@H]1CC[C]N1 | 2.57 ± 0.03 | -0.21 ± 0.03 |
| C=C1C[C@H](C(C)=O)[C@@H](C)N1 | 3.41 ± 0.09 | -1.60 ± 0.03 |
| C=C1N[C@]1(C)[C@H](C)C(C)=O | 4.32 ± 0.03 | -0.15 ± 0.03 |

* * *

C=C=C=C1CCSC1

| product | barrier (eV) | reaction energy (eV) |
|---|---|---|
| CC#CC1=CCSC1 | 2.57 ± 0.02 | -0.62 ± 0.02 |
| C=C=CC(=C)CC=S | 2.69 ± 0.09 | +0.28 ± 0.02 |
| C=C=C1[C@@H]2CCS[C@H]12 | 2.73 ± 0.09 | +0.48 ± 0.02 |

* * *

C=C=C(C)C1=C[C@H](C)[C@H](C)O1

| product | barrier (eV) | reaction energy (eV) |
|---|---|---|
| C=C=C(C)/C(O)=C/C(C)C=C | 2.81 ± 0.02 | +0.53 ± 0.02 |
| C=C=C(C)C(=O)/C=C(/C)CC | 2.84 ± 0.02 | -0.14 ± 0.02 |
| C=C=C(C)C(=O)CC(C)C=C | 3.10 ± 0.02 | +0.07 ± 0.02 |